Calculated reactions and barriers (electronic energies, gas phase; reactants and products apart; closed-shell steps only; from a machine-learned potential)

C=C1C[C@]1([C@@H](C)N)[O:1][CH2:2][OH:3]>>C=C1C[C@]1([C@@H](C)N)[OH:1].[CH2:2]=[O:3]
broken O1-C2, O3-H4; formed O1-H4
activation energy 47.1 ± 0.7 kcal/mol   energy change 14.1 ± 0.7 kcal/mol

C=C1C[C@@:1]1(OCO)[C@@H:2](C)[NH2:3]>>C=C1C[CH:1]1OCO.C[CH:2]=[NH:3]
broken C1-C2, N3-H4; formed C1-H4
activation energy 100.7 ± 0.7 kcal/mol   energy change 22.7 ± 0.7 kcal/mol

C1N=C1[C@@H:4]1[C@H:2]([Cl:1])[CH2:3]1>>C1N=C1/[CH:4]=[CH:2]\[CH2:3][Cl:1]
broken Cl1-C2, C3-C4; formed Cl1-C3
activation energy 51.5 ± 2.1 kcal/mol   energy change -9.3 ± 0.5 kcal/mol

Cl[C@@H]1C[C@@H:1]1[C:2]1=[N:3][CH2:4]1>>Cl[C@@H]1C[C@@H:1]1[CH2:4][C:2]#[N:3]
broken C1-C2, N3-C4; formed C1-C4
activation energy 62.7 ± 2.1 kcal/mol   energy change -39.6 ± 0.5 kcal/mol

Cl[C@@H:1]1C[C@@H:2]1C1=N[CH2:3]1>>Cl[CH2:1]C/[CH:2]=C1N=[CH:3]/1
broken C1-C2, C3-H4; formed C1-H4
activation energy 70.5 ± 0.5 kcal/mol   energy change 3.8 ± 0.5 kcal/mol

Cl[C@@H]1[CH2:1][C@@H:2]1C1=N[CH2:3]1>>ClC([CH3:1])/[CH:2]=C1N=[CH:3]/1
broken C1-C2, C3-H4; formed C1-H4
activation energy 70.7 ± 0.6 kcal/mol   energy change 1.7 ± 0.5 kcal/mol

C1N=C1[C@@H]1[C@H:2]([Cl:1])[CH2:3]1>>C1N=C1C1[CH:2]=[CH:3]1.[ClH:1]
broken Cl1-C2, C3-H4; formed Cl1-H4
activation energy 81.9 ± 0.5 kcal/mol   energy change 40.2 ± 0.5 kcal/mol

CC[CH:1](C(C)=[NH:4])[O:2][CH3:3]>>CC/[CH:1]=C(\C)[NH2:4].[O:2]=[CH2:3]
broken C1-O2, C3-H5; formed N4-H5
activation energy 56.9 ± 0.6 kcal/mol   energy change 15.9 ± 0.6 kcal/mol

CCC(OC)C([CH3:1])=[NH:2]>>CCC(OC)C(=[CH2:1])[NH2:2]
broken C1-H3; formed N2-H3
activation energy 91.7 ± 0.6 kcal/mol   energy change 2.5 ± 0.6 kcal/mol

CCC(OC)[C:1]([CH3:2])=[NH:3]>>CCC(OC)[C:1]#[N:3].[CH4:2]
broken C1-C2, N3-H4; formed C2-H4
activation energy 93.4 ± 2.1 kcal/mol   energy change 6.7 ± 0.6 kcal/mol

CC[CH:1](OC)[C:2](C)=[NH:3]>>CC[CH2:1]OC.C[C:2]#[N:3]
broken C1-C2, N3-H4; formed C1-H4
activation energy 100.7 ± 0.6 kcal/mol   energy change 7.7 ± 0.6 kcal/mol

CC(=N)[CH:3]([CH2:2][CH3:1])[O:4]C>>CC(=N)[CH:3]([CH3:1])[CH2:2][O:4]C
broken C1-C2, C3-O4; formed C1-C3, C2-O4
activation energy 105.2 ± 0.7 kcal/mol   energy change 1.5 ± 0.6 kcal/mol

C#C[C@@H:4](C)[C@@H:3](C)[O:2]C#[CH:1]>>C#C/[C:4](C)=[CH:3]\C.C(=[CH2:1])=[O:2]
broken O2-C3, C4-H5; formed C1-H5
activation energy 32.5 ± 0.4 kcal/mol   energy change -19.6 ± 0.4 kcal/mol

C#C[C@H](C)[C@@H:3]([O:2]C#[CH:1])[CH3:4]>>C#CC(C)[CH:3]=[CH2:4].C(=[CH2:1])=[O:2]
broken O2-C3, C4-H5; formed C1-H5
activation energy 34.0 ± 0.4 kcal/mol   energy change -12.8 ± 0.4 kcal/mol

C#C[O:1][C@@H:2](C)[C@@H:3](C)C#C>>C#C/[C:3](C)=[CH:2]\C.C#C[OH:1]
broken O1-C2, C3-H4; formed O1-H4
activation energy 57.2 ± 0.4 kcal/mol   energy change 14.0 ± 0.4 kcal/mol

C#C[C@H](C)[C@@H:2]([O:1]C#C)[CH3:3]>>C#CC(C)[CH:2]=[CH2:3].C#C[OH:1]
broken O1-C2, C3-H4; formed O1-H4
activation energy 60.6 ± 0.4 kcal/mol   energy change 20.9 ± 0.4 kcal/mol

C#CO[C@@H:1]([CH3:2])[C@@H:3](C)C#[CH:4]>>C#CO[CH:1]=[CH2:2].C[CH:3]=C=[CH2:4]
broken C1-C3, C2-H5; formed C4-H5
activation energy 62.5 ± 0.4 kcal/mol   energy change 27.0 ± 0.4 kcal/mol

C#C[C@@H]([C@H](C)O[C:2]#[CH:1])[CH3:3]>>C#C[C@H]1[C@H](C)O[C:2](=[CH2:1])[CH2:3]1
broken C3-H4; formed C1-H4, C2-C3
activation energy 74.7 ± 0.4 kcal/mol   energy change -43.5 ± 0.4 kcal/mol

CN(C)N[C:3]#[N:4].O[CH2:1]/N=[CH:2]\Cl>>CN(C)N/[CH:3]=[N:4]/[CH:2](Cl)/N=[CH:1]/O
broken C1-H5; formed C2-N4, H5-C3
activation energy 32.8 ± 0.8 kcal/mol   energy change -24.0 ± 0.8 kcal/mol

CC(=N)/N=[N:5]/C.C[CH:1]([OH:2])[CH2:3][F:4]>>CC(=N)[N-][N+:5](C)=[CH2:3].C[CH:1]=[O:2].[FH:4]
broken C1-C3, O2-H6, C3-F4; formed C3-N5, F4-H6
activation energy 45.2 ± 0.8 kcal/mol   energy change 22.1 ± 0.8 kcal/mol

CC(/N=[N:2]/C)=[NH:3].CC(O)[CH2:1]F>>C/C(=N/[NH:2]C)[NH:3][C@@H:1](F)[C@H](C)O
broken C1-H4; formed C1-N3, H4-N2
activation energy 45.8 ± 2.1 kcal/mol   energy change -25.0 ± 0.8 kcal/mol